Computed reactions, easiest found (gas phase, electronic energies; reactants and products apart; closed-shell steps only)

C=C=C=CN=C.O/C=C(\O)S
1. C=N/C=C/C(=C)C(O)C(O)=S; barrier 63 ± 3 kJ/mol, ΔE -252 ± 3 kJ/mol  (addition)

CC[C@](C)(OCCl)[C@@H](C)Cl
1. C=C(CC)C(C)Cl.C=O.Cl; barrier 222 ± 3 kJ/mol, ΔE 127 ± 3 kJ/mol
2. C=CC(C)(CC)OCCl.Cl; barrier 237 ± 3 kJ/mol, ΔE 78 ± 3 kJ/mol  (loss of hydrogen chloride)
3. C/C=C(\C)C(C)Cl.OCCl; barrier 255 ± 3 kJ/mol, ΔE 56 ± 3 kJ/mol
4. C/C=C(/C)C(C)Cl.OCCl; barrier 273 ± 3 kJ/mol, ΔE 59 ± 3 kJ/mol
5. C/C=C(/C)OCCl.CCCl; barrier 459 ± 3 kJ/mol, ΔE 103 ± 3 kJ/mol
6. CC[C@](C)(O)[C@H](Cl)CCCl; barrier 466 ± 9 kJ/mol, ΔE -49 ± 3 kJ/mol

C=C1C(=O)CNC1C#COC
1. C=C1C(=O)CN/C1=C/[C]OC; barrier 231 ± 3 kJ/mol, ΔE -5 ± 3 kJ/mol  ([1,2] hydrogen shift)
2. C#CC(=O)CNC=C=COC; barrier 244 ± 3 kJ/mol, ΔE 83 ± 3 kJ/mol
3. COC#C[C@]12C[C@H]1C(=O)CN2; barrier 280 ± 9 kJ/mol, ΔE 20 ± 3 kJ/mol
4. C=C=C1CNC=C=C(OC)O1; barrier 295 ± 3 kJ/mol, ΔE 106 ± 3 kJ/mol  ([3,3] sigmatropic shift)
5. C=C1C(=O)CNC1=C=COC; barrier 305 ± 3 kJ/mol, ΔE -73 ± 3 kJ/mol  ([1,3] hydrogen shift)

CNC(=O)C(N)CC#N
1. C=C=N.CNC(=O)C=N; barrier 237 ± 3 kJ/mol, ΔE 200 ± 3 kJ/mol
2. CN[C@]1(O)N[C@H]1CC#N; barrier 253 ± 3 kJ/mol, ΔE 162 ± 3 kJ/mol
3. CNC(=O)C1CC(=N)N1; barrier 380 ± 3 kJ/mol, ΔE 71 ± 3 kJ/mol
4. CN=C=O.N#CCCN; barrier 427 ± 3 kJ/mol, ΔE 93 ± 3 kJ/mol

NCC(=O)CCl
1. Cl.O=C1CNC1; barrier 266 ± 2 kJ/mol, ΔE 109 ± 2 kJ/mol  (loss of hydrogen chloride)
2. NC/C(O)=C\Cl; barrier 280 ± 2 kJ/mol, ΔE 31 ± 2 kJ/mol  ([1,3] hydrogen shift)
3. NCC1(Cl)CO1; barrier 285 ± 2 kJ/mol, ΔE 89 ± 2 kJ/mol
4. N/C=C(/O)CCl; barrier 287 ± 2 kJ/mol, ΔE 34 ± 2 kJ/mol  ([1,3] hydrogen shift)
5. C=C([O-])C=[NH2+].Cl; barrier 318 ± 9 kJ/mol, ΔE 139 ± 2 kJ/mol  (loss of hydrogen chloride)
6. NC1(CCl)CO1; barrier 338 ± 2 kJ/mol, ΔE 70 ± 2 kJ/mol

NC(C(=O)NCCC(=O)O)C(F)(F)F
1. N[C@H](C(F)(F)F)[C@@]1(O)NCC=C(O)O1; barrier 229 ± 4 kJ/mol, ΔE 160 ± 4 kJ/mol
2. NC(C(=O)NCC=C=O)C(F)(F)F.O; barrier 331 ± 4 kJ/mol, ΔE 165 ± 4 kJ/mol  (loss of water)
3. NCC(F)(F)F.O=C=NCCC(=O)O; barrier 404 ± 4 kJ/mol, ΔE 73 ± 4 kJ/mol

CCN(C)C#CC(C)=N
1. C=C.CN=C=CC(C)=N; barrier 206 ± 3 kJ/mol, ΔE 31 ± 3 kJ/mol  (loss of ethylene)
2. CC(N)=C=C1C(C)N1C; barrier 274 ± 3 kJ/mol, ΔE 72 ± 3 kJ/mol
3. C.CCN(C)C#CC#N; barrier 438 ± 3 kJ/mol, ΔE 20 ± 3 kJ/mol  (loss of methane)

CC(=N)C(=C=N)C(S)CC=O
1. C=COC(=N)/C(=C\S)C(C)=N; barrier 191 ± 3 kJ/mol, ΔE 0 ± 3 kJ/mol  ([3,3] sigmatropic shift)
2. CC(=N)[C@H]1C(=N)S[C@H]1CC=O; barrier 222 ± 3 kJ/mol, ΔE -48 ± 3 kJ/mol
3. CC1=C(C=N)C(S)CC(=O)N1; barrier 263 ± 3 kJ/mol, ΔE -176 ± 3 kJ/mol
4. CC(=N)/C(C=N)=C(\S)CC=O; barrier 274 ± 3 kJ/mol, ΔE -19 ± 3 kJ/mol  ([1,3] hydrogen shift)